Calculated reactions, lowest barriers found (gas phase, electronic energies; products apart; closed-shell steps only)

{"reactant": "CC#CC(C)CN", "reactions_kcal_mol": [{"product": "C=N.CC=C=CC", "barrier": 52.6, "reaction_energy": 25.3, "error": 0.5}, {"product": "C=C(C)C#CC.N", "barrier": 66.9, "reaction_energy": 11.8, "error": 0.5, "type": "loss of ammonia"}, {"product": "CC1=CC(C)CN1", "barrier": 80.5, "reaction_energy": -26.0, "error": 0.6}, {"product": "C=N.CC#CCC", "barrier": 102.7, "reaction_energy": 23.3, "error": 0.5}]}

---

{"reactant": "COC(C)CN", "reactions_kcal_mol": [{"product": "C/C=C/N.CO", "barrier": 71.3, "reaction_energy": 14.1, "error": 0.4, "type": "loss of methanol"}, {"product": "C=CCN.CO", "barrier": 71.6, "reaction_energy": 20.3, "error": 0.4, "type": "loss of methanol"}, {"product": "C/C=C\\N.CO", "barrier": 71.8, "reaction_energy": 13.8, "error": 0.4, "type": "loss of methanol"}, {"product": "CO[C-](C)C[NH3+]", "barrier": 73.5, "reaction_energy": 71.2, "error": 0.4, "type": "[1,3] hydrogen shift"}, {"product": "C=C(C)OC.N", "barrier": 76.8, "reaction_energy": 8.7, "error": 0.4, "type": "loss of ammonia"}, {"product": "COCC(C)N", "barrier": 85.9, "reaction_energy": -0.5, "error": 0.5}, {"product": "C=O.CCCN", "barrier": 90.1, "reaction_energy": 12.3, "error": 2.1, "type": "loss of formaldehyde"}, {"product": "COC(C)C=N.[H][H]", "barrier": 106.8, "reaction_energy": 30.8, "error": 0.4, "type": "loss of hydrogen"}, {"product": "CCC(N)OC", "barrier": 116.7, "reaction_energy": -5.2, "error": 0.4}]}